Reactions found by calculation (electronic energies, gas phase; reactants and products apart; closed-shell steps only)

CCC1[CH2:3][NH:4]1.C[C@H]1[O:1][Si@H:2]1C → CC[C@@H]1[CH2:3][O:1][C@H](C)[Si@H:2](C)[NH:4]1 (two become one): broken O1–Si2, C3–N4; formed O1–C3, Si2–N4; energy change -209 ± 3 kJ/mol   activation energy 305 ± 3 kJ/mol

CCC#C[C@:1]1(O)C[C@@H](Br)[S:2]1 → CCC#C[C:1](=[OH+])CC(Br)[S-:2] (ring opening): broken C1–S2; energy change 153 ± 9 kJ/mol   activation energy 158 ± 9 kJ/mol

C[CH2:1]C#C[C@:2]1(O)C[C@@H](Br)[S:3]1 → C[CH:1]=C=C=[C:2](O)CC(Br)[SH:3] (rearrangement): broken C1–H4, C2–S3; formed S3–H4; energy change 31 ± 3 kJ/mol   activation energy 182 ± 3 kJ/mol

CCC#C[C@@]1(O)S[C@H:2]([Br:3])[CH2:1]1 → CCC#CC1(O)S[CH:2]=[CH:1]1.[BrH:3] (loss of hydrogen bromide): broken C1–H4, C2–Br3; formed Br3–H4; energy change 104 ± 3 kJ/mol   activation energy 190 ± 3 kJ/mol

CC[C:1]#C[C@:2]1(O)C[C@@H:3](Br)[S:4]1 → CC[CH:1]=C=[C:2](O)C[C:3](Br)=[S:4] (rearrangement): broken C2–S4, C3–H5; formed C1–H5; energy change -4 ± 3 kJ/mol   activation energy 261 ± 9 kJ/mol

CCC#[C:1][C@:2]1([OH:3])C[C@@H](Br)S1 → BrC1C[C:2](=[O:3])S1.CCC#[CH:1] (fragmentation): broken C1–C2, O3–H4; formed C1–H4; energy change 15 ± 3 kJ/mol   activation energy 312 ± 3 kJ/mol